Computed reactions, easiest found (electronic energies, gas phase; products apart; closed-shell steps only; machine-learned potential, ±4 kJ/mol)

{"reactant": "NCC(O)COc1ccccc1", "reactions_kj_mol": [{"product": "CN.O=CCOc1ccccc1", "reaction_energy": 82, "barrier": 390, "type": "loss of methylamine"}, {"product": "COc1ccccc1.NCC=O", "reaction_energy": 70, "barrier": 405}, {"product": "NCC(O)COC1=C=CC=CC1", "reaction_energy": 294, "barrier": 459}, {"product": "N[C@@H]1[C@@H]2C=CC=C[C@H]2OC[C@@H]1O", "reaction_energy": 60, "barrier": 512}]}